Calculated reactions, lowest barriers found (electronic energies, gas phase; relative to the pair in contact; products in contact; machine-learned potential, ±0.02 eV)

product, barrier, reaction energy (eV)

Start: C#CCC#N.C=C[O-]
C#C[CH-]C#N.C=CO	0.12	-0.09
C=CO.[C-]#CCC#N	0.32	0.27
C#C[CH-]C#N.CC=O	0.58	-0.33
C=CO/C=[C-]\CC#N	0.84	0.57
[CH-]=C(CC#N)OC=C	0.85	0.71
C#CCOC=C.[C-]#N	1.88	0.71
C=COCC#N.[C-]#C	2.35	1.46


Start: C#CCN.[NH4+]
C#CC[NH3+].N	0.03	-0.08
C=C([NH3+])CN	2.10	-0.83
C1=C[NH2+]C1.N	2.25	0.30


Start: C#CC#N.C[S-]
CS.[C-]#CC#N	0.21	0.16
CS/C=[C-]\C#N	0.37	-0.34
CSC#N.[C-]#C	1.78	1.54